Reactions found by calculation (gas phase, no zero-point energy; products apart; closed-shell steps only; from a machine-learned potential)

reactant: C1CC([CH3:1])=C([CH2:2][OH:3])C1
product: C1CC(=[CH2:1])C(=[CH2:2])C1.[OH2:3]
bonds: broken C1–H4, C2–O3; formed O3–H4
barrier: 66.9 ± 0.4 kcal/mol
reaction energy: 12.7 ± 0.3 kcal/mol

reactant: C[C:1]1=[C:2](C[OH:3])CCC1
product: C[C@@H:1]1CCC[C@:2]12C[O:3]2
bonds: broken O3–H4; formed C1–H4, C2–O3
barrier: 69.8 ± 0.3 kcal/mol
reaction energy: 12.7 ± 0.3 kcal/mol

reactant: CC1=[C:1]([CH2:2][OH:3])CCC1
product: CC1=[CH:1]CCC1.[CH2:2]=[O:3]
bonds: broken C1–C2, O3–H4; formed C1–H4
barrier: 81.3 ± 2.0 kcal/mol
reaction energy: 20.6 ± 0.3 kcal/mol

reactant: C[C:1]1=[C:2](CO)[CH2:3]CC1
product: C[C@@:1]12CC[C@@H:3]1[C@@H:2]2CO
bonds: broken C3–H4; formed C1–C3, C2–H4
barrier: 83.2 ± 2.0 kcal/mol
reaction energy: 31.1 ± 0.3 kcal/mol

reactant: CC1=C([CH2:1][OH:2])CC[CH2:3]1
product: CC1=[CH:3]CCC1=[CH2:1].[OH2:2]
bonds: broken C1–O2, C3–H4; formed O2–H4
barrier: 83.3 ± 0.3 kcal/mol
reaction energy: 6.7 ± 0.3 kcal/mol